Loss of methane, calculated reaction energy and barrier (gas phase, electronic energies; reactants and products apart; closed-shell steps only; machine-learned potential)

(reaction energy, barrier; kJ/mol)
- CC(N)(O)C#N.[S-]c1c[nH+]oc1 → C.N#CC(N)=O.[S-]c1c[nH+]oc1: -1 ± 4, 220 ± 4
- CC(C)=NCCBr → C.C=C=NCCBr: +127 ± 2, 446 ± 2
- CC[Si](CF)(OC)C(C)(C)N → C.CC[Si](CF)(OC)C(C)=N: +59 ± 3, 334 ± 9
- C[C@@]1(Br)CO[C@@]1(C)S → C.CC1(Br)COC1=S: +31 ± 3, 361 ± 9